Isomers by computed energy, kJ/mol (electronic energies, gas phase; best shapes found)

C1=CB(c2ccco2)CC1 < C#CCCB1C=CC=CO1 < C#CCCBc1ccco1 < B1CC=C=C[C@@H]2C=CO[C@@H]12 < B1CC=C=CC12CC=CO2
0, 13 ± 3, 182 ± 3, 278 ± 3, 312 ± 3

CPB(C)C < CBP(C)C < CBCPC < BCP(C)C
0, 28 ± 1, 32 ± 1, 72 ± 1